Calculated reactions, lowest barriers found (gas phase, electronic energies; relative to separate molecules; products apart, ions in contact; closed-shell steps only)

Reactions of C=CC(=C\Br)/C(N)=N/C(C)O
  C=C/C(=C\Br)C(=N)/N=C/C.O   ΔE = 71 ± 3 kJ/mol; barrier 124 ± 3 kJ/mol
  C=C/C(=C\Br)C(=N)N.CC=O   ΔE = 56 ± 3 kJ/mol; barrier 187 ± 3 kJ/mol
  C.C=C/C(=C\Br)C(=N)N=CO   ΔE = 34 ± 3 kJ/mol; barrier 253 ± 3 kJ/mol
  C/C(O)=N\[C@]1(N)/C(=C/Br)[C@@H]1C   ΔE = 79 ± 3 kJ/mol; barrier 286 ± 3 kJ/mol
  C.C=CC(=C\Br)/C(N)=N/C=O   ΔE = 7 ± 3 kJ/mol; barrier 348 ± 3 kJ/mol
Reactions of COC(=O)CN=C=S
  COC1C=NC(=S)O1   ΔE = 98 ± 2 kJ/mol; barrier 285 ± 2 kJ/mol
  CO/C([O-])=C/N=C=[SH+]   ΔE = 163 ± 2 kJ/mol; barrier 305 ± 2 kJ/mol
  CO.O=C=CN=C=S   ΔE = 192 ± 2 kJ/mol; barrier 314 ± 2 kJ/mol
  COc1c[nH]c(=S)o1   ΔE = 67 ± 3 kJ/mol; barrier 338 ± 2 kJ/mol
  COC(=O)/C=N\C=S   ΔE = 87 ± 2 kJ/mol; barrier 358 ± 2 kJ/mol
  COC(=O)C1N=C1S   ΔE = 142 ± 2 kJ/mol; barrier 360 ± 2 kJ/mol
Reactions of NC/C=C/ON.[SiH3]CC1=CN1
  NC[C@H](CON)[C@@]1(C[SiH3])C=N1   ΔE = -225 ± 3 kJ/mol; barrier 61 ± 3 kJ/mol
Reactions of C=[N+](C)[O-].CC(=O)CN=C=S
  CC(=O)C/N=C1\ON(C)CS1   ΔE = -84 ± 3 kJ/mol; barrier 34 ± 3 kJ/mol
  CC(=O)CN(C#[S+])CN(C)[O-]   ΔE = 94 ± 9 kJ/mol; barrier 112 ± 9 kJ/mol
  C=NC.CC1(CN=C=S)OO1   ΔE = 153 ± 3 kJ/mol; barrier 193 ± 3 kJ/mol
  C=NOC(C)(CN=C=S)OC   ΔE = -48 ± 3 kJ/mol; barrier 237 ± 3 kJ/mol
  C=NC.CC(=O)CN=C=S=O   ΔE = 53 ± 3 kJ/mol; barrier 237 ± 3 kJ/mol
Reactions of C=CC(=C)C.NCN=C=S
  C=CC(C)(C)C(=S)/N=C/N   ΔE = -80 ± 3 kJ/mol; barrier 165 ± 3 kJ/mol
  C=CC(=C)CS/C=N/CN   ΔE = 14 ± 3 kJ/mol; barrier 188 ± 3 kJ/mol
  C=C=C(C)C/C(S)=N\CN   ΔE = 46 ± 3 kJ/mol; barrier 195 ± 3 kJ/mol
  C=CC(C)CNCN=C=S   ΔE = -48 ± 3 kJ/mol; barrier 247 ± 3 kJ/mol
  C=CC(C)(C)NCN=C=S   ΔE = -58 ± 3 kJ/mol; barrier 257 ± 3 kJ/mol
Reactions of C=CO.O=C(O)CN=C=S
  O=CCC(O)(O)CN=C=S   ΔE = -53 ± 3 kJ/mol; barrier 92 ± 3 kJ/mol
  O=CC/C(S)=N\CC(=O)O   ΔE = -42 ± 3 kJ/mol; barrier 97 ± 3 kJ/mol
  CC(O)OC(=O)CN=C=S   ΔE = -99 ± 3 kJ/mol; barrier 105 ± 3 kJ/mol
  O=C(O)/C=N\C(=S)CCO   ΔE = -18 ± 3 kJ/mol; barrier 164 ± 3 kJ/mol
  C=COC(=O)CN=C=S.O   ΔE = 3 ± 3 kJ/mol; barrier 185 ± 3 kJ/mol
Reactions of CS/C(CO)=C1\CON=C=N1
  C/[S+]=C(CO)/C(C[O-])=N/C#N   ΔE = -46 ± 9 kJ/mol; barrier 24 ± 3 kJ/mol
  C=C=C(CO)SC.N#CN=O   ΔE = 88 ± 3 kJ/mol; barrier 217 ± 3 kJ/mol
Reactions of CNC.S=C=NCS
  C=S.C[NH2+]C.N#C[S-]   ΔE = 1 ± 2 kJ/mol; barrier 147 ± 2 kJ/mol
Reactions of B.S=C=NCCc1ccccc1
  BC1C=CCC=C1CCN=C=S   ΔE = -4 ± 4 kJ/mol; barrier 153 ± 4 kJ/mol
  BC1C=CCC(CCN=C=S)=C1   ΔE = 1 ± 4 kJ/mol; barrier 159 ± 4 kJ/mol
Reactions of C=NC(S)CCC
  C=[NH+]C([S-])CCC   ΔE = 95 ± 2 kJ/mol; barrier 142 ± 2 kJ/mol
  C/N=C/S.C=CC   ΔE = 83 ± 2 kJ/mol; barrier 235 ± 2 kJ/mol
  CCC/C(S)=N/C   ΔE = -33 ± 2 kJ/mol; barrier 250 ± 9 kJ/mol
  C=NC=S.CCC   ΔE = 75 ± 2 kJ/mol; barrier 335 ± 2 kJ/mol
Reactions of CN.OCN=C=S
  C=O.C[NH3+].N#C[S-]   ΔE = -15 ± 2 kJ/mol; barrier 36 ± 2 kJ/mol
Reactions of S.[SiH3]CN=C=S
  [SiH3]CNC(=S)S   ΔE = -56 ± 2 kJ/mol; barrier 164 ± 2 kJ/mol